Easiest reactions found, calculated (gas phase, no zero-point energy; reactants and products apart; closed-shell steps only; from a machine-learned potential)

Reactions of O[C@@H]1C[C@H](O)C1
→ CC(O)CC=O: activation energy 324 ± 1 kJ/mol; energy change -70 ± 1 kJ/mol
→ CC(O)/C=C/O: activation energy 327 ± 1 kJ/mol; energy change -28 ± 1 kJ/mol

Reactions of C/N=C1\N=N[C@H]1[C@](C)(O)Cl
→ CN=C=CC(C)(O)Cl.N#N: activation energy 129 ± 9 kJ/mol; energy change -194 ± 3 kJ/mol  (retro-[2+2] cycloaddition)
→ C/N=C1\N=NC1C(C)=O.Cl: activation energy 160 ± 3 kJ/mol; energy change 51 ± 3 kJ/mol  (loss of hydrogen chloride)
→ C/N=C1/C=NN1.CC(=O)Cl: activation energy 195 ± 3 kJ/mol; energy change 43 ± 3 kJ/mol

Reactions of C=C(C=O)CP.C=NC1NC1=C
→ C=N[C@H]1N=C1C[C@@H](O)C(=C)CP: activation energy 91 ± 4 kJ/mol; energy change -77 ± 4 kJ/mol  (addition)
→ C=N[C@H]1N=C1CC[C@H](C=O)CP: activation energy 93 ± 4 kJ/mol; energy change -108 ± 4 kJ/mol  (addition)
→ C=N[C@H]1N=C1C[C@@](C)(C=O)CP: activation energy 113 ± 4 kJ/mol; energy change -120 ± 4 kJ/mol  (addition)
→ C=N[C@H]1N[C@@]12COC=C(CP)C2: activation energy 114 ± 4 kJ/mol; energy change -154 ± 4 kJ/mol  ([4+2] cycloaddition)
→ C=N[C@H]1C(=C)N1C[C@@H](C=O)CP: activation energy 186 ± 4 kJ/mol; energy change -56 ± 4 kJ/mol  (addition)

Reactions of C=CC(C)C(C)(C)NC(C)=S
→ C=CC(C)C(C)(C)/N=C(\C)S: activation energy 156 ± 3 kJ/mol; energy change 57 ± 3 kJ/mol  ([1,3] hydrogen shift)
→ C/C=C/CC(C)([S-])[NH+]=C(C)C: activation energy 216 ± 3 kJ/mol; energy change 128 ± 3 kJ/mol  ([3,3] sigmatropic shift)
→ C/C=C/C.CC(=S)N=C(C)C: activation energy 236 ± 3 kJ/mol; energy change 87 ± 3 kJ/mol
→ C.C=CC(C)C(C)(C)N=C=S: activation energy 368 ± 3 kJ/mol; energy change 39 ± 3 kJ/mol  (loss of methane)
→ C=CCC.CC(=S)N=C(C)C: activation energy 405 ± 3 kJ/mol; energy change 98 ± 3 kJ/mol